Calculated reactions, lowest barriers found (gas phase, electronic energies; products apart; closed-shell steps only; from a machine-learned potential)

Reactant: CC1=C(C=O)CCNS1
Product: C=C1SNCC/C1=C/O
Reaction energy: 13.7 ± 0.6 kcal/mol
Barrier: 38.1 ± 0.6 kcal/mol

Reactant: CC1=C(C=O)CCNS1
Product: C=C(C=O)C(C)=S.C=N
Reaction energy: 35.6 ± 0.7 kcal/mol
Barrier: 50.7 ± 0.7 kcal/mol

Reactant: CC1=C(C=O)CCNS1
Product: CC12OC=C1CCNS2
Reaction energy: 30.9 ± 0.6 kcal/mol
Barrier: 51.1 ± 0.6 kcal/mol

Reactant: CC1=C(C=O)CCNS1
Product: CC(=S)C(C=O)CC=N
Reaction energy: 10.9 ± 0.6 kcal/mol
Barrier: 71.7 ± 0.6 kcal/mol

Reactant: CC1=C(C=O)CCNS1
Product: C=C/C(C=O)=C(/C)SN
Reaction energy: 18.1 ± 0.6 kcal/mol
Barrier: 77.0 ± 0.6 kcal/mol

Reactant: CC1=C(C=O)CCNS1
Product: CC12SN1CC/C2=C/O
Reaction energy: 18.1 ± 0.6 kcal/mol
Barrier: 79.3 ± 0.6 kcal/mol

Reactant: CC1=C(C=O)CCNS1
Product: CC(=S)/C(C=O)=C\CN
Reaction energy: 13.0 ± 0.6 kcal/mol
Barrier: 81.3 ± 2.1 kcal/mol

Reactant: CC1=C(C=O)CCNS1
Product: C=NS/C(C)=C(\C)C=O
Reaction energy: 18.0 ± 0.6 kcal/mol
Barrier: 100.8 ± 0.7 kcal/mol

Reactant: CC1=C(C=O)CCNS1
Product: C[C-]1[S+]=NCC=C1C=O.[H][H]
Reaction energy: 53.7 ± 0.6 kcal/mol
Barrier: 101.3 ± 2.1 kcal/mol

* * *

Reactant: O[C@@H]1O[C@H]1O[SiH3]
Product: O=CC(O)O[SiH3]
Reaction energy: -18.0 ± 0.4 kcal/mol
Barrier: 33.9 ± 0.4 kcal/mol

* * *

Reactant: CCCC(C)F
Product: C=CCCC.F
Reaction energy: 17.5 ± 0.4 kcal/mol
Barrier: 59.6 ± 0.4 kcal/mol

Reactant: CCCC(C)F
Product: C/C=C/CC.F
Reaction energy: 15.3 ± 0.4 kcal/mol
Barrier: 60.6 ± 0.4 kcal/mol

Reactant: CCCC(C)F
Product: C[C@@H]1C[C@@H]1C.F
Reaction energy: 22.8 ± 0.4 kcal/mol
Barrier: 80.7 ± 0.4 kcal/mol

Reactant: CCCC(C)F
Product: C=CC.CCF
Reaction energy: 27.1 ± 0.4 kcal/mol
Barrier: 107.9 ± 0.4 kcal/mol

* * *

Reactant: Cc1ccccc1ON
Product: C=C1C=CCC=C1ON
Reaction energy: 28.1 ± 0.6 kcal/mol
Barrier: 100.3 ± 0.7 kcal/mol

Reactant: Cc1ccccc1ON
Product: Cc1cccc(ON)c1
Reaction energy: 0.3 ± 0.6 kcal/mol
Barrier: 101.3 ± 0.6 kcal/mol

* * *

Reactant: CCC1=C(O)C=C(C)C1
Product: CCC1=CC(C)C=C1O
Reaction energy: 1.0 ± 0.4 kcal/mol
Barrier: 32.0 ± 0.4 kcal/mol

Reactant: CCC1=C(O)C=C(C)C1
Product: CCC1C=C(C)C=C1O
Reaction energy: 1.4 ± 0.4 kcal/mol
Barrier: 34.7 ± 0.4 kcal/mol

Reactant: CCC1=C(O)C=C(C)C1
Product: C.C=C1CC(C)=CC1=O
Reaction energy: 5.4 ± 0.4 kcal/mol
Barrier: 65.5 ± 0.4 kcal/mol

Reactant: CCC1=C(O)C=C(C)C1
Product: CC1C=C(O)C2(CC2)C1
Reaction energy: 12.2 ± 0.4 kcal/mol
Barrier: 75.1 ± 0.4 kcal/mol

Reactant: CCC1=C(O)C=C(C)C1
Product: C=C1C=C(O)C(CC)C1
Reaction energy: 0.7 ± 0.4 kcal/mol
Barrier: 76.2 ± 0.4 kcal/mol

Reactant: CCC1=C(O)C=C(C)C1
Product: C=C(C)CC(=C=O)CC
Reaction energy: 16.1 ± 0.4 kcal/mol
Barrier: 88.2 ± 0.4 kcal/mol

* * *

Reactant: C1=NCSB2OCC2C1
Product: C=CC/C=N\CSB=O
Reaction energy: -0.7 ± 0.6 kcal/mol
Barrier: 34.8 ± 0.6 kcal/mol

Reactant: C1=NCSB2OCC2C1
Product: O=CC1BSCN=CC1
Reaction energy: 15.4 ± 0.6 kcal/mol
Barrier: 70.8 ± 0.6 kcal/mol

Reactant: C1=NCSB2OCC2C1
Product: C1=NCS[B-]2=C(C1)C[OH+]2
Reaction energy: 58.0 ± 0.6 kcal/mol
Barrier: 85.1 ± 0.6 kcal/mol

* * *

Reactant: CC[C@@](C)(CCl)[C@@H](N)CS
Product: CC[C@@]1(C)CSC[C@@H]1N.Cl
Reaction energy: -2.3 ± 0.7 kcal/mol
Barrier: 57.2 ± 0.7 kcal/mol

Reactant: CC[C@@](C)(CCl)[C@@H](N)CS
Product: CCC(C)(C=N)CCl.[CH2-][SH2+]
Reaction energy: 82.2 ± 0.7 kcal/mol
Barrier: 82.6 ± 0.7 kcal/mol

Reactant: CC[C@@](C)(CCl)[C@@H](N)CS
Product: CCC(C)CCl.N=CCS
Reaction energy: 17.2 ± 0.7 kcal/mol
Barrier: 102.0 ± 0.7 kcal/mol

Reactant: CC[C@@](C)(CCl)[C@@H](N)CS
Product: CCC(C)(C=N)CCl.CS
Reaction energy: 17.5 ± 0.7 kcal/mol
Barrier: 107.5 ± 0.7 kcal/mol

* * *

Reactant: CCOC1(CF)COCC1=O
Product: CC=O.OC1=C(CF)COC1
Reaction energy: 11.2 ± 0.8 kcal/mol
Barrier: 57.6 ± 0.8 kcal/mol

Reactant: CCOC1(CF)COCC1=O
Product: C=C.O=C1COCC1(O)CF
Reaction energy: 15.0 ± 0.8 kcal/mol
Barrier: 66.8 ± 0.8 kcal/mol

Reactant: CCOC1(CF)COCC1=O
Product: CCOC1(CF)COC=C1O
Reaction energy: 8.6 ± 0.8 kcal/mol
Barrier: 77.5 ± 0.8 kcal/mol

Reactant: CCOC1(CF)COCC1=O
Product: O[C@@]12CCO[C@]1(CF)COC2
Reaction energy: -10.4 ± 0.8 kcal/mol
Barrier: 78.9 ± 0.8 kcal/mol